Calculated reactions, lowest barriers found (gas phase, no zero-point energy; products apart; closed-shell steps only; machine-learned potential, ±0.6 kcal/mol)

reaction, reaction energy, barrier (kcal/mol)
CC(=S)N(C)CC=N >> C=C1SNCCN1C  14  73
CC(=S)N(C)CC=N >> CC1SNC=CN1C  12  78
CC(=S)N(C)CC=N >> C/N=C(/C)S.C=C=N  32  78
CC(=S)N(C)CC=N >> C#N.CC(=S)N(C)C  9  96
CC(=S)N(C)CC=N >> CC(=S)N(C)CC#N.[H][H]  19  102
C=C(Cl)OC(=O)C#COCC >> CCOC(=C=C=O)CC(=O)Cl  -33  22
C=C(Cl)OC(=O)C#COCC >> C=C.C=C(Cl)OC(=O)C=C=O  -18  30
C=C(Cl)OC(=O)C#COCC >> C=C(Cl)OC(=C=C=O)OCC  -8  48
C=C(Cl)OC(=O)C#COCC >> C=C(Cl)OC(O)=C=C1OC1C  24  67